Computed activation energies (electronic energies, gas phase; relative to separate molecules; closed-shell steps only)

# C=C=NC(F)(S)C=C
  N#CCC/C=C(\F)S   Ea = 0.98 ± 0.03 eV  ([3,3] sigmatropic shift)
  C=CC(F)=S.CC#N   Ea = 1.01 ± 0.02 eV
  C=C=N.C=CC(F)=S   Ea = 1.67 ± 0.02 eV
  C=C=NC(=S)C=C.F   Ea = 1.88 ± 0.03 eV  (loss of hydrogen fluoride)
  C=C=C(F)S.CC#N   Ea = 2.13 ± 0.02 eV

* * *

# CC1CCNC1=S
  CC1CCN=C1S   Ea = 1.79 ± 0.02 eV  ([1,3] hydrogen shift)
  CC1=C(S)NCC1   Ea = 2.89 ± 0.02 eV  ([1,3] hydrogen shift)
  CC(C=S)CC=N   Ea = 3.77 ± 0.02 eV
  C=NC(=S)C(C)C   Ea = 4.98 ± 0.02 eV

* * *

# CC[C@H](C)[C@@H](C)N(N)Br
  Br.CC[C@H](C)[C@@H](C)N=N   Ea = 0.74 ± 0.03 eV  (loss of hydrogen bromide)

* * *

# C=NC/C(=C\C)C(=C)CN
  C#N.C=C(CC)C(=C)CN   Ea = 1.94 ± 0.03 eV  (loss of hydrogen cyanide)

* * *

# CC(=O)C(=O)Cl.CC(Cl)COO
  CC(=O)C(=O)OOCC(C)Cl.Cl   Ea = 1.28 ± 0.04 eV
  C[C@H](Cl)COO[C@@](C)(O)C(=O)Cl   Ea = 1.43 ± 0.04 eV  (addition)

* * *

# CC(C)C1(C)C[SiH2]N=N1
  C=CC.CC1=NN[SiH2]C1   Ea = 2.26 ± 0.03 eV  (loss of propene)
  CC(C)C1(C)C[SiH]=[NH+][N-]1   Ea = 2.80 ± 0.03 eV  ([1,2] hydrogen shift)
  C.CC(C)C1=NN=[SiH]C1   Ea = 3.47 ± 0.09 eV  (loss of methane)

* * *

# BCOC(CN)NC
  BCO/C=N/C.[CH2-][NH3+]   Ea = 2.92 ± 0.02 eV

* * *

# C=C1CCC1(C)F
  C=C1CC=C1C.F   Ea = 2.66 ± 0.02 eV  (loss of hydrogen fluoride)
  CC1=C(CF)CC1   Ea = 2.85 ± 0.02 eV  ([1,3] shift of a group)
  C=C(C)F.C=C=C   Ea = 3.06 ± 0.02 eV  (retro-[2+2] cycloaddition)
  C[C@]12CC[C@@]1(F)C2   Ea = 3.76 ± 0.02 eV
  C#CCCC(C)F   Ea = 4.75 ± 0.02 eV